Addition, calculated barrier and reaction energy (gas phase, electronic energies; relative to separate molecules; closed-shell steps only; machine-learned potential)

barrier, reaction energy in kcal/mol
CC(=O)/C=C/CCO.CC(=O)O | CC(=O)OC(C)(O)/C=C/CCO | 12.4 ± 0.5 | -5.8 ± 0.5
BO.C=CC(=O)CCl | C=CC(CCl)OBO | 12.9 ± 0.6 | -51.0 ± 0.6
C=CC(=O)CCOC.NO | COCC/C(O)=C/CNO | 18.3 ± 0.7 | -11.2 ± 0.7
C=CC(=O)Cc1ccccc1.NN | C=CC(O)(Cc1ccccc1)NN | 28.9 ± 0.9 | -12.4 ± 0.9
BO.C=CC(C)=O | BOC/C=C(/C)O | 29.1 ± 0.5 | -4.8 ± 0.5
C=CC(=O)CC(F)(F)F.Cl | C=CC(O)(Cl)CC(F)(F)F | 29.5 ± 0.7 | -5.6 ± 0.7
C=CC(C)=O.O=[N+]([O-])O | CC(=O)CCO[N+](=O)[O-] | 29.7 ± 0.6 | -16.2 ± 0.6
C1=CCC=C1.CC(=O)/C=C/CF | CC(O)(/C=C/CF)C1C=CC=C1 | 30.3 ± 0.8 | -9.7 ± 0.8
C=CC(=O)COC.O | C=CC(O)(O)COC | 35.9 ± 0.3 | -9.4 ± 0.3
C1=CCC=C1.CC(=O)/C=C/C(N)=O | C=C(/C=C/C(N)=O)OC1C=CCC1 | 36.7 ± 0.9 | -4.0 ± 0.9
C=CC(=O)CBr.O | C=CC(O)(O)CBr | 37.2 ± 0.5 | -6.8 ± 0.5
Br.C=CC(=O)CC(=O)O | CC(Br)C(=O)CC(=O)O | 39.2 ± 0.7 | -21.2 ± 0.6
Br.C=CC(=O)CCc1ccccc1 | O=C(CCBr)CCc1ccccc1 | 39.4 ± 0.9 | -20.8 ± 0.9
CC(=O)/C=C/NC(C)=O.CS | CSC(CC(C)=O)NC(C)=O | 42.1 ± 0.8 | -16.8 ± 0.8
CC(=O)/C=C/C(=O)O.[SiH4] | CC(=O)/C=C/C(O)O[SiH3] | 42.5 ± 0.6 | -23.6 ± 0.6
CC(=O)/C=C/[SiH3].CN(C)C | CC(=O)C(C[SiH3])CN(C)C | 43.0 ± 0.7 | -23.1 ± 0.7
CC(=O)/C=C/B(O)O.CS | C/C(O)=C/C(CS)B(O)O | 45.4 ± 0.7 | -14.9 ± 0.7
CC(=O)/C=C/c1ccco1.F | CC(=O)CC(F)c1ccco1 | 46.0 ± 0.8 | -6.2 ± 0.8
C=CC(C)=O.CNC | CC(=O)C(C)N(C)C | 47.6 ± 0.6 | -20.0 ± 0.6
C=CC(=O)CC.Oc1ccccc1 | CCC(=O)C(C)Oc1ccccc1 | 52.0 ± 0.5 | -16.7 ± 0.5
C=CC(C)=O.CNC | CNCC/C=C(/C)O | 52.1 ± 0.6 | -19.7 ± 0.6
BO.C=CC(=O)CP(C)C | BOC(C)C(=O)CP(C)C | 53.9 ± 0.7 | -14.8 ± 0.7
C=CC(=O)CP(C)C.CBC | CB(C)C/C=C(/O)CP(C)C | 71.2 ± 0.8 | -22.0 ± 0.8
C=CC(C)=O.CC(=O)O | CC(=O)CCCC(=O)O | 74.7 ± 0.4 | -23.8 ± 0.4
C=CC(=O)CS(C)=O.CN(C)C | C=CC(O)(CN(C)C)CS(C)=O | 79.6 ± 0.8 | -10.9 ± 0.8